Calculated reactions (electronic energies, gas phase; products apart; ±0.03 eV)

CN(C)C(C)(C(=N)[OH:3])[N:2]=[CH2:1] → CN(C)C1(C)C(=N)[O:3][CH2:1][NH:2]1 (rearrangement): broken O3-H4; formed C1-O3, N2-H4; ΔE -0.33 eV, barrier 1.43 eV

C[C:2](N=[CH2:1])(C(=N)O)[N:3](C)[CH3:4] → C/[C:2](=N/[CH3:1])C(=N)O.C[N:3]=[CH2:4] (fragmentation): broken C2-N3, C4-H5; formed C1-H5; ΔE 0.69 eV, barrier 2.05 eV

CN(C)[C:2](C)(N=[CH2:1])[C:3](=N)[OH:4] → CN(C)/[C:2](C)=N\[CH3:1].N=[C:3]=[O:4] (loss of isocyanic acid): broken C2-C3, O4-H5; formed C1-H5; ΔE -0.03 eV, barrier 2.83 eV

C=NC(C)(N(C)C)[C:1](=[NH:2])[OH:3] → C=NC(C)(N(C)C)[C:1]#[N:2].[OH2:3] (loss of water): broken C1-O3, N2-H4; formed O3-H4; ΔE 0.47 eV, barrier 2.99 eV

C=N[C:1](C)(N(C)C)[C:2](O)=[NH:3] → C=N[CH:1](C)N(C)C.O[C:2]#[N:3] (fragmentation): broken C1-C2, N3-H4; formed C1-H4; ΔE 1.27 eV, barrier 4.35 eV